Calculated barriers (electronic energies, gas phase; closed-shell steps only; machine-learned potential)

# C=CC(C)(C)CF
  C=CCC(C)(C)F   barrier 336 ± 2 kJ/mol
  C=CC(=C)C.CF   barrier 343 ± 9 kJ/mol  (loss of fluoromethane)
  C[C@@H]1C[C@@]1(C)CF   barrier 349 ± 9 kJ/mol